Isomers by computed energy, kcal/mol (gas phase, no zero-point energy; best shapes found; machine-learned potential, ±0.5 kcal/mol)

isomer,energy
C/N=C/C(C)(C)Br,0.0
C=NCC(C)(C)Br,3.0
CC1(C)NCC1Br,8.9
CC(C)(Br)C1CN1,11.3
C[C@H](CBr)[C@H]1CN1,14.6

isomer,energy
C[C@H]1OC(=O)[C@H](S)O1,0.0
C[C@H]1OC(=O)[C@@H](S)O1,1.5
CC(O)OC(=O)C=S,7.9
CC(O)OC(O)=C=S,44.3